[1,2] shift of a group, calculated (gas phase, electronic energies; closed-shell steps only; from a machine-learned potential)

barrier, reaction energy in eV
C[C@@H](F)[C@@]1(C)CCON1 | CC(F)C1(C)CC[NH+]1[O-] | 2.39 ± 0.09 | +1.13 ± 0.03
CP(C)(=O)c1cccc([N+](=O)[O-])c1 | CP(C)(=O)c1cccc(ON=O)c1 | 2.81 ± 0.04 | +0.07 ± 0.04
N#CC/C([O-])=C/C(F)(F)F | [C-]#[N+]C/C([O-])=C/C(F)(F)F | 2.71 ± 0.03 | +1.01 ± 0.03
CN1[C@@H](S)C[C@H]1N=O | CN1C=[N+]([O-])CC1S | 1.78 ± 0.02 | -0.86 ± 0.02
CN1C(=O)CCC1=S | CN1S[C]CCC1=O | 4.42 ± 0.03 | +2.76 ± 0.03
OCN1SNCCC1P | OCN1C(P)CC[NH+]1[S-] | 2.24 ± 0.09 | +0.95 ± 0.03
CN1NC=C1Cl | CN1[C]C(Cl)N1 | 2.52 ± 0.02 | +1.15 ± 0.02
CCC1=C(N)C(C)C1 | CCC1=[C-][NH2+]C(C)C1 | 3.71 ± 0.09 | +1.69 ± 0.02
CCSC(O)(CO)N(P)OC | CCSC(O)(CO)N=[PH2]OC | 2.06 ± 0.09 | -2.00 ± 0.03
CC(C)[C@@]1(C)SCN(C)[C@H]1C | [CH2-][S+]1N(C)C(C)C1(C)C(C)C | 3.98 ± 0.09 | +2.35 ± 0.03
C#CC(=O)C(S)OC | C#C/C([O-])=C/[SH+]OC | 2.79 ± 0.03 | +1.25 ± 0.02
CC[Si](C)(C=N)COC | [CH]N[Si](C)(CC)COC | 1.41 ± 0.03 | +0.95 ± 0.03